Calculated barriers (electronic energies, gas phase; relative to separate molecules; machine-learned potential, ±4 kJ/mol)

reactant: C(C=[CH2:4])=[CH2:3].C[C:2]#[C:1]CO[N+](=O)[O-]
product: C[C:2]1=[C:1](CO[N+](=O)[O-])[CH2:3]C=C[CH2:4]1
bonds: formed C1–C3, C2–C4
barrier: 100 kJ/mol

reactant: C=C[CH:4]=[CH2:3].CC#CCO[N+](=[O:1])[O-:2]
product: C=C[CH:4]1[O:2]N(OCC#CC)[O:1][CH2:3]1
bonds: formed O1–C3, O2–C4
barrier: 121 kJ/mol

reactant: C=C[CH:4]=[CH2:3].C[C:2]#C[CH2:1]O[N+](=O)[O-]
product: C=C[CH:4]([C:2](C)=C=[CH:1]O[N+](=O)[O-])[CH3:3]
bonds: broken C1–H5; formed C2–C4, H5–C3
barrier: 157 kJ/mol

reactant: C1CC1CO[N+](=[O:1])[O-:2].C=C[CH:3]=[CH2:4]
product: C=C[CH:3]1[O:2]N(OCC2CC2)[O:1][CH2:4]1
bonds: formed O1–C4, O2–C3
barrier: 124 kJ/mol